Lowest calculated barriers found (electronic energies, gas phase; products apart; closed-shell steps only)

CC(=O)OC(N)C(=O)O

| product | barrier (kcal/mol) | reaction energy (kcal/mol) | kind |
|---|---|---|---|
| CC(=O)O.N=CC(=O)O | 26.8 ± 0.6 | 15.0 ± 0.6 | loss of acetic acid |
| CC1(O)OC(N)=C(O)O1 | 58.1 ± 0.7 | 36.6 ± 0.7 |  |
| CC(=O)OC1NC1(O)O | 71.0 ± 0.6 | 39.2 ± 0.6 |  |
| C=C=O.NC(O)C(=O)O | 73.8 ± 0.6 | 38.2 ± 0.6 | loss of ketene |
| C=C(O)OC(N)C(=O)O | 78.8 ± 0.6 | 30.2 ± 0.7 | [1,3] hydrogen shift |


O=C(O)C(NC1CC1)c1ccc(Cl)cc1

| product | barrier (kcal/mol) | reaction energy (kcal/mol) | kind |
|---|---|---|---|
| CC/C=N/C(C(=O)O)c1ccc(Cl)cc1 | 66.1 ± 1.1 | -12.0 ± 1.1 |  |


CC(=O)CNC(OC(F)(F)F)C(=O)O

| product | barrier (kcal/mol) | reaction energy (kcal/mol) | kind |
|---|---|---|---|
| CC(=O)C/N=C/C(=O)O.OC(F)(F)F | 35.9 ± 1.0 | 13.2 ± 1.0 |  |
| CC(=O)CNC(OC(F)(F)F)=C(O)O | 76.8 ± 1.0 | 26.1 ± 1.0 | [1,3] hydrogen shift |
| CC(=O)CNCOC(F)(F)F.O=C=O | 80.4 ± 1.0 | -6.9 ± 1.0 | loss of carbon dioxide |
| C=NC(OC(F)(F)F)C(=O)O.CC=O | 96.0 ± 2.2 | 29.8 ± 1.0 | loss of acetaldehyde |